Lowest calculated barriers found (gas phase, no zero-point energy; ±0.6 kcal/mol)

Start: C/C=N\C1=NCNN1

| product | barrier (kcal/mol) | reaction energy (kcal/mol) | kind |
|---|---|---|---|
| C=C/N=C1\NCNN1 | 31.8 | 2.5 | [1,5] hydrogen shift |